Calculated reaction energies (electronic energies, gas phase; products apart; closed-shell steps only; machine-learned potential)

{"reactant": "C/C=C/C(C)(N)C#CC(N)=S", "reactions_kcal_mol": [{"product": "C/C=C/C(C)(N)C#CC(=N)S", "reaction_energy": 10.8, "error": 0.8, "type": "[1,3] hydrogen shift"}, {"product": "C/C=C/C1(C)N/C1=C\\C(=N)S", "reaction_energy": 9.7, "error": 0.8}, {"product": "C#CC(C)(N)/C=C/C.N=C=S", "reaction_energy": 18.0, "error": 0.8}, {"product": "C/C=C/C1(C)N/C1=C/C(N)=S", "reaction_energy": -0.9, "error": 0.8}, {"product": "C=CC.CC(=N)C#CC(N)=S", "reaction_energy": 18.5, "error": 0.8, "type": "loss of propene"}]}

{"reactant": "C[C@@H](O)[C@@](N)(F)S", "reactions_kcal_mol": [{"product": "CC(O)C(N)=S.F", "reaction_energy": -0.3, "error": 0.5, "type": "loss of hydrogen fluoride"}, {"product": "C[C@@H](O)[C@@]([NH3+])(F)[S-]", "reaction_energy": 17.2, "error": 0.5, "type": "[1,3] hydrogen shift"}, {"product": "CC(O)C(=N)F.S", "reaction_energy": 14.0, "error": 0.5, "type": "loss of hydrogen sulfide"}, {"product": "CC(O)C(=N)S.F", "reaction_energy": 10.8, "error": 0.5, "type": "loss of hydrogen fluoride"}, {"product": "C=CC(N)(F)S.O", "reaction_energy": 17.9, "error": 0.5, "type": "loss of water"}]}

{"reactant": "CC/N=C1\\O[C@@H](S)CO[C@@H]1C", "reactions_kcal_mol": [{"product": "CCNC(=O)C(C)OCC=S", "reaction_energy": -6.8, "error": 0.8}, {"product": "CC/N=C/C(C)OCC(=O)S", "reaction_energy": 1.7, "error": 0.8}, {"product": "C=C(S)O/C(=N\\CC)C(C)O", "reaction_energy": 9.9, "error": 0.8}]}

{"reactant": "CC1=CC(S)(Br)/C1=N\\O", "reactions_kcal_mol": [{"product": "Br.CC1=CC(=S)/C1=N\\O", "reaction_energy": 13.8, "error": 0.7, "type": "loss of hydrogen bromide"}, {"product": "CC(=C=NO)/C=C(\\S)Br", "reaction_energy": 10.9, "error": 0.6, "type": "ring opening"}, {"product": "C[C@@H]1/C(=N/O)[C@@]2(Br)S[C@@H]12", "reaction_energy": 3.5, "error": 0.6}, {"product": "CC(=C/C(=S)Br)/C=N/O", "reaction_energy": -11.5, "error": 0.6}, {"product": "CC1=CC(Br)=C1N=O.S", "reaction_energy": 64.3, "error": 2.1, "type": "loss of hydrogen sulfide"}]}

{"reactant": "CC(F)SC(=S)C(=O)NO", "reactions_kcal_mol": [{"product": "CC(F)/[S+]=C(S)\\C([O-])=N\\O", "reaction_energy": 29.6, "error": 0.7, "type": "[1,4] hydrogen shift"}, {"product": "C=CF.O=C(NO)C(=S)S", "reaction_energy": 24.8, "error": 0.7}, {"product": "CC(F)SC(=S)/C(O)=N\\O", "reaction_energy": 11.8, "error": 0.7, "type": "[1,3] hydrogen shift"}, {"product": "C=CSC(=S)C(=O)NO.F", "reaction_energy": 13.7, "error": 0.7, "type": "loss of hydrogen fluoride"}]}

{"reactant": "CC1=C=C(C)C(C)CC1=O", "reactions_kcal_mol": [{"product": "C=C1C2=C(C)[C@@]2(O)C[C@@H]1C", "reaction_energy": 27.0, "error": 0.4}, {"product": "C=CCC(=O)C(C)C#CC", "reaction_energy": 0.8, "error": 0.4}, {"product": "CC1=C=C(C)C(C)C=C1O", "reaction_energy": 14.6, "error": 0.4, "type": "[1,3] hydrogen shift"}, {"product": "CC1=C[C@@]2(C)C[C@H]2CC1=O", "reaction_energy": -32.0, "error": 0.4}, {"product": "CC#C[C@@]1(C)[C@H](C)[C@H]1C=O", "reaction_energy": 6.1, "error": 0.4}]}

{"reactant": "CC[C@@H]1CN(CF)[C@H]1C", "reactions_kcal_mol": [{"product": "CCC(CC)C/N=C\\F", "reaction_energy": -8.7, "error": 0.6}, {"product": "C/C=N/CF.C=CCC", "reaction_energy": 15.9, "error": 0.6, "type": "retro-[2+2] cycloaddition"}, {"product": "C=CC(CC)CNCF", "reaction_energy": -2.7, "error": 0.6}]}

{"reactant": "CNC(C)([SiH3])S", "reactions_kcal_mol": [{"product": "C[NH2+]C(C)([SiH3])[S-]", "reaction_energy": 15.9, "error": 0.4, "type": "[1,3] hydrogen shift"}, {"product": "CNC(C)=S.[SiH4]", "reaction_energy": 4.4, "error": 0.5}]}

{"reactant": "O/C(Br)=C/C#CCl", "reactions_kcal_mol": [{"product": "Br.O=C=CC#CCl", "reaction_energy": 12.2, "error": 0.6, "type": "loss of hydrogen bromide"}, {"product": "O=C(Br)CC#CCl", "reaction_energy": -13.9, "error": 0.5, "type": "[1,3] hydrogen shift"}]}

{"reactant": "C=CC1=C=NC(C)(O)O1", "reactions_kcal_mol": [{"product": "C=C[C-](C#N)/[O+]=C(\\C)O", "reaction_energy": -14.2, "error": 2.1, "type": "ring opening"}, {"product": "C=C[C-](C#N)/[O+]=C(/C)O", "reaction_energy": -18.6, "error": 2.1, "type": "ring opening"}]}

{"reactant": "BOCC(C)C(=C)C", "reactions_kcal_mol": [{"product": "C[C@@H]1CBOC[C@H]1C", "reaction_energy": -27.9, "error": 0.6}, {"product": "CC1COBC1(C)C", "reaction_energy": -23.6, "error": 0.6}, {"product": "BO.C=C(C)C(=C)C", "reaction_energy": 9.9, "error": 0.6}]}

{"reactant": "C=C1O[C@@H](C)O[C@H]1Cl", "reactions_kcal_mol": [{"product": "CC1OC=C(CCl)O1", "reaction_energy": 4.3, "error": 0.6, "type": "[1,3] shift of a group"}, {"product": "C=C(C=O)OC(C)Cl", "reaction_energy": 4.5, "error": 0.6}, {"product": "C=COC(Cl)C(C)=O", "reaction_energy": 7.1, "error": 0.6}]}